Calculated reactions (gas phase, no zero-point energy; reactants and products apart; machine-learned potential)

reactant: C[OH:3].N[C:2]1=[CH:1]C1
product: C[O:3][C@@H:1]1C[C@H:2]1N
bonds: broken O3–H4; formed C1–O3, C2–H4
barrier: 210 ± 2 kJ/mol
reaction energy: -150 ± 2 kJ/mol

reactant: C1=C[CH:4]=C[CH2:3]1.CC(=O)N[C:2]1=[CH:1]C1
product: CC(=O)N[C@@H:2]1C[C@H:1]1[CH:4]1C=C[CH:3]=C1
bonds: broken C3–H5; formed C1–C4, C2–H5
barrier: 113 ± 4 kJ/mol
reaction energy: -201 ± 4 kJ/mol

reactant: C1=[CH:3]C[CH:4]=C1.C[C:1](NC1=CC1)=[O:2]
product: C[C@:1]1(NC2=CC2)[O:2][C@H:4]2C=C[C@@H:3]1C2
bonds: formed C1–C3, O2–C4
barrier: 146 ± 4 kJ/mol
reaction energy: 20 ± 4 kJ/mol

reactant: C1=C[CH:4]=[CH:3]C1.CC(=O)[NH:2]C1=[CH:1]C1
product: CC(=O)/[N:2]=C1/C[C@H:1]1[C@@H:4]1C=CC[CH2:3]1
bonds: broken N2–H5; formed C1–C4, H5–C3
barrier: 164 ± 4 kJ/mol
reaction energy: -121 ± 4 kJ/mol

reactant: C1=C[CH:4]=[CH:3]C1.CC(=O)[NH:2]C1=C[CH2:1]1
product: C1=C[CH2:4][CH2:3]C1.CC(=O)[N:2]=C1C=[CH:1]1
bonds: broken C1–H5, N2–H6; formed H5–C4, H6–C3
barrier: 222 ± 9 kJ/mol
reaction energy: 22 ± 4 kJ/mol

reactant: CC(C)(C)C1=[CH:1][CH2:2]1.c1n[cH:4][cH:3][nH]1
product: CC(C)(C)C1=[CH:2][C@@H:1]1[C@@H:3]1NC=N[CH2:4]1
bonds: broken C2–H5; formed C1–C3, H5–C4
barrier: 160 ± 4 kJ/mol
reaction energy: -22 ± 4 kJ/mol

reactant: CC(C)(C)C1=[CH:1][CH2:2]1.c1n[cH:4][cH:3][nH]1
product: CC(C)(C)C1=[CH:2][C@@H:1]1[C@H:4]1N=CN[CH2:3]1
bonds: broken C2–H5; formed C1–C4, H5–C3
barrier: 165 ± 4 kJ/mol
reaction energy: -20 ± 4 kJ/mol

reactant: CC(C)(C)[C:2]1=[CH:1]C1.c1c[nH:4]c[n:3]1
product: CC(C)(C)[C:2]1([n:3]2cc[n:4]c2)C[CH2:1]1
bonds: broken N4–H5; formed C1–H5, C2–N3
barrier: 177 ± 4 kJ/mol
reaction energy: -187 ± 4 kJ/mol

reactant: CC(C)(C)[C:2]1=[CH:1]C1.c1c[nH:4][cH:3]n1
product: CC(C)(C)[C:2]1([CH:3]2N=CC=[N:4]2)C[CH2:1]1
bonds: broken N4–H5; formed C1–H5, C2–C3
barrier: 187 ± 4 kJ/mol
reaction energy: -125 ± 4 kJ/mol

reactant: CC(C)(C)C1=C[CH2:1]1.c1n[cH:3][nH][cH:2]1
product: CC(C)(C)C1=C[C@@H:1]1[C@@H:3]1N=C[CH2:2]N1
bonds: broken C1–H4; formed C1–C3, H4–C2
barrier: 286 ± 4 kJ/mol
reaction energy: 5 ± 4 kJ/mol